Calculated reaction path (gas phase, no zero-point energy; ±0.7 kcal/mol)

CC[C@](C)(N)[C@H](F)C(=O)F → CCC(C)=N.O/C(F)=C/F

Start (Å)
C 0.676 1.760 -1.450
C -0.525 0.912 -1.049
C -0.321 0.058 0.211
C -1.667 -0.446 0.713
N 0.284 0.869 1.256
C 0.579 -1.140 -0.177
F -0.055 -1.936 -1.110
C 0.971 -1.982 1.015
O 1.867 -1.748 1.753
F 0.165 -3.038 1.196
H 0.448 2.315 -2.359
H 1.569 1.166 -1.659
H 0.913 2.486 -0.674
H -1.369 1.575 -0.852
H -0.813 0.253 -1.870
H -2.181 -1.004 -0.067
H -1.568 -1.094 1.585
H -2.272 0.415 0.987
H 1.259 1.076 1.068
H 0.248 0.392 2.149
H 1.510 -0.777 -0.616

Saddle point (Å), 46.2 kcal/mol above the start
C 1.049 1.738 -0.865
C -0.376 1.215 -0.806
C -0.742 0.421 0.408
C -2.114 -0.162 0.466
N 0.015 0.451 1.461
C 0.698 -1.812 -0.699
F -0.079 -2.883 -1.001
C 1.343 -1.730 0.488
O 2.049 -0.776 0.921
F 1.052 -2.713 1.386
H 1.175 2.353 -1.754
H 1.771 0.925 -0.894
H 1.278 2.351 0.005
H -1.081 2.056 -0.809
H -0.625 0.625 -1.686
H -2.344 -0.666 -0.471
H -2.211 -0.874 1.282
H -2.842 0.640 0.602
H 1.094 0.228 1.300
H -0.340 -0.079 2.249
H 0.953 -1.194 -1.543

Product (Å), 30.8 kcal/mol from the start
C 0.138 1.135 -1.256
C -1.251 1.196 -0.647
C -1.396 0.526 0.690
C -2.780 0.519 1.271
N -0.385 0.007 1.269
C 3.103 -1.783 -0.984
F 3.239 -2.994 -1.551
C 2.348 -1.616 0.096
O 2.248 -0.488 0.781
F 1.649 -2.643 0.598
H 0.150 1.655 -2.212
H 0.446 0.106 -1.426
H 0.875 1.598 -0.605
H -1.574 2.234 -0.524
H -1.987 0.744 -1.317
H -3.465 0.011 0.593
H -2.805 0.022 2.238
H -3.142 1.541 1.387
H 1.288 -0.264 0.914
H -0.645 -0.408 2.160
H 3.668 -0.988 -1.435

Changing bonds at start, saddle and product (Å; atoms numbered as listed): C3–C6 1.55, 2.88, 5.33; N5–H19 1.01, 1.11, 1.73; O9–H19 2.97, 1.44, 0.99